[R]NC(=O)NN ([1,3] hydrogen shift): calculated barriers for 7 substituents R (gas phase, no zero-point energy; closed-shell steps only; lowest routes found; ±0.5 kcal/mol)

R = carbamoyl: NNC(=O)NC(N)=O → N/N=C(/O)NC(N)=O

barrier relative to R = H, reaction energy (kcal/mol)
R = H, 0.0, 12.2
R = 2-oxopropyl, 5.9, 14.8
R = silyl, 6.2, 21.1
R = chloromethyl, 6.6, 12.2
R = hydroxymethyl, 6.7, 14.7
R = difluoromethyl, 6.9, 12.8
R = carbamoyl, 17.0, 20.1
(R = H: 43.9 kcal/mol)